Retro-[2+2] cycloaddition: 6 computed examples (gas phase, electronic energies; closed-shell steps only; machine-learned potential)

barrier in kcal/mol
CC1(C)NNC1(C)O → CC(=N)O.CC(C)=N: 64.6 ± 2.1
Br/C=C1/OCS1 → C=O.S=C=CBr: 39.6 ± 2.0
C/C=C/[C@@H]1C(=O)C[C@@H]1F → C/C=C/C=C\F.C=C=O: 52.2 ± 0.6
COC[C@@H]1OC[C@@]1(N)S → C=C(N)S.COCC=O: 65.5 ± 0.6
CN1C[C@@H](N)[C@@]1(C)CCl → C/C(=C/N)CCl.C=NC: 63.6 ± 2.1
CS[C@]1(CCN)C[C@@H](F)C1 → C=C(CCN)SC.C=CF: 64.9 ± 2.1